Computed reactant, transition state and product (gas phase, no zero-point energy; machine-learned potential, ±2 kJ/mol)

C[C@H]1CS[C@@H](O)C1 → CC(CS)CC=O

17
reactant, positions in Å
C -1.8 -0.9 0.5
C -0.4 -0.7 -0.1
C -0.4 0.0 -1.4
S 1.2 0.6 -1.7
C 1.7 0.6 0.0
O 2.3 1.8 0.4
C 0.5 0.3 0.8
H -2.3 0.0 0.6
H -2.4 -1.5 -0.2
H -1.7 -1.4 1.5
H 0.1 -1.6 -0.2
H -1.2 0.8 -1.4
H -0.7 -0.7 -2.2
H 2.5 -0.2 0.2
H 1.8 2.5 0.2
H 0.7 -0.2 1.8
H -0.1 1.2 1.0

17
transition state, 207 kJ/mol above the reactant
C -1.8 -0.9 0.5
C -0.4 -0.6 -0.1
C -0.4 0.3 -1.3
S 1.3 0.6 -1.8
C 1.8 0.6 0.4
O 2.0 1.9 0.3
C 0.5 0.1 0.9
H -2.3 -0.0 0.7
H -2.4 -1.5 -0.3
H -1.7 -1.6 1.3
H 0.1 -1.5 -0.3
H -0.9 1.2 -1.1
H -0.9 -0.2 -2.1
H 2.7 -0.0 0.5
H 1.5 1.9 -0.9
H 0.7 -0.5 1.8
H -0.1 1.0 1.3

17
product, +44 kJ/mol relative to the reactant
C -1.6 -1.1 0.4
C -0.3 -0.5 -0.1
C -0.4 0.3 -1.4
S 1.1 0.7 -2.3
C 1.8 0.7 0.8
O 2.3 1.8 1.0
C 0.4 0.3 1.0
H -2.3 -0.2 0.6
H -2.1 -1.7 -0.4
H -1.5 -1.7 1.3
H 0.4 -1.4 -0.3
H -1.0 1.2 -1.1
H -1.1 -0.3 -2.1
H 2.5 -0.2 0.6
H 1.5 1.7 -1.6
H 0.3 -0.3 2.0
H -0.2 1.2 1.2

Changing bonds at start, saddle and product (Å; atoms numbered as listed): S4–C5 1.84, 2.24, 3.22; O6–H15 0.96, 1.33, 2.66; S4–H15 2.74, 1.57, 1.34